Computed reactions, easiest found (gas phase, no zero-point energy; reactants and products apart; ±2 kJ/mol)

C=CCC(=O)Cl.Cl

| product | barrier (kJ/mol) | reaction energy (kJ/mol) |
|---|---|---|
| C=CCC(O)(Cl)Cl | 140 | 0 |
| CC(Cl)CC(=O)Cl | 168 | -87 |
| O=C(Cl)CCCCl | 189 | -86 |

Br.O=C(Cl)CCc1ccccc1

| product | barrier (kJ/mol) | reaction energy (kJ/mol) |
|---|---|---|
| Cl.O=C(Br)CCc1ccccc1 | 86 | -6 |
| OC(Cl)(Br)CCc1ccccc1 | 133 | -4 |
| CCc1ccccc1.O=C(Cl)Br | 287 | +43 |

O=C(Cl)CCF.[SiH4]

| product | barrier (kJ/mol) | reaction energy (kJ/mol) |
|---|---|---|
| O=CCCF.[SiH3]Cl | 155 | -104 |
| FCCC(Cl)O[SiH3] | 166 | -142 |
| Cl.O=C([SiH3])CCF | 208 | +10 |

CC(=O)O.COCCC(=O)Cl

| product | barrier (kJ/mol) | reaction energy (kJ/mol) |
|---|---|---|
| COCCC(O)(Cl)OC(C)=O | 56 | -12 |
| COCCC(=O)OC(C)=O.Cl | 141 | +11 |
| COC/C=C(/Cl)OC(C)(O)O | 177 | +79 |

F[B-](F)(F)/[NH+]=C/Cl

| product | barrier (kJ/mol) | reaction energy (kJ/mol) |
|---|---|---|
| FB(F)NC(F)Cl | 175 | +53 |
| F.FB(F)/N=C/Cl | 179 | +162 |
| F.FB(F)N[C]Cl | 239 | +266 |
| Cl.FB(F)F.[C-]#[NH+] | 251 | +152 |
| C#N.Cl.FB(F)F | 265 | +89 |
| F.N=C(Cl)B(F)F | 282 | +207 |

C1=CCC=C1.O=C(Cl)CCF

| product | barrier (kJ/mol) | reaction energy (kJ/mol) |
|---|---|---|
| FC/C=C(/Cl)OC1C=CCC1 | 156 | +25 |
| O=C(Cl)[C@H](CF)[C@H]1C=CCC1 | 177 | -82 |
| FC/C=C(/Cl)OC1CC=CC1 | 178 | +33 |
| FCCC(Cl)OC1C=CC=C1 | 206 | +18 |